Computed reactions, easiest found (gas phase, no zero-point energy; relative to the pair in contact; products in contact; from a machine-learned potential, ±0.6 kcal/mol)

reaction, barrier, reaction energy (kcal/mol)
CC(=O)NNC(C)=O.[C-]#N>>C#N.CC(=O)N/N=C(/C)[O-]  2.3  -4.9
CC(=O)NNC(C)=O.[C-]#N>>C#N.C=C([O-])NNC(C)=O  26.2  16.1
NC(=O)COC(F)(F)F.[C-]#N>>C#N.N=C([O-])COC(F)(F)F  7.9  7.1
NC(=O)COC(F)(F)F.[C-]#N>>N#CCC(N)=O.[O-]C(F)(F)F  24.0  -39.1
NC(=O)COC(F)(F)F.[C-]#N>>C#N.N/C([O-])=C/OC(F)(F)F  25.6  23.9
C=[NH2+].NC(=O)CO>>C=N.[NH2+]=C(O)CO  8.5  4.4
C=[NH2+].NC(=O)CO>>N/C(=C\O)OC[NH3+]  34.2  19.1
C=[NH2+].NC(=O)CO>>NCO/C([NH3+])=C\O  73.2  24.0
C=[NH2+].CC(=O)NCCO>>C/C(O)=[NH+]/CCO.C=N  0.6  -0.2
C=[NH2+].NC(=O)CC=O>>NCOC(=[NH2+])CC=O  0.8  -8.8
C=[NH2+].NC(=O)CC=O>>C=[NH+]C(O)CC(N)=O  25.3  -18.1
C=[NH2+].NCC(N)=O>>C=N.NC(=O)C[NH3+]  5.3  4.3
C=[NH2+].NCC(N)=O>>NC(=O)C(N)C[NH3+]  79.0  -14.5